[R]CS(=O)(=O)Cl with cyanide (substitution at carbon): calculated barriers against R (gas phase, no zero-point energy; relative to the pair in contact; products in contact; lowest routes found; ±0.6 kcal/mol)

R = methyl: CCS(=O)(=O)Cl.[C-]#N → CCC#N.O=S([O-])Cl

R,barrier relative to R = H / kcal/mol,reaction energy / kcal/mol
cyclobutyl,6.4,-48.4
H,0.0,-49.6
fluoromethyl,6.7,-50.7
isopropyl,3.5,-50.7
methyl,4.5,-47.4
bromo,6.2,-51.9
formyl,-1.6,-50.7
acetoxy,0.9,-49.6
(R = H: 14.0 kcal/mol)